Computed reactions, easiest found (gas phase, no zero-point energy; reactants and products apart; closed-shell steps only; ±3 kJ/mol)

Reactions of CCC(=O)N=C=C(C)O

| product | barrier (kJ/mol) | reaction energy (kJ/mol) | kind |
|---|---|---|---|
| CCC(O)=[N+]=C=C(C)[O-] | 114 | 64 | [1,6] hydrogen shift |
| CCC(=O)[NH+]=C=C(C)[O-] | 147 | 23 | [1,4] hydrogen shift |
| CCC(=O)/N=C/C(C)=O | 178 | -107 | [1,3] hydrogen shift |

* * *

Reactions of C=CON1[SiH2]OC(F)C1=S

| product | barrier (kJ/mol) | reaction energy (kJ/mol) | kind |
|---|---|---|---|
| O=CCSC1=N[SiH2]OC1F | 104 | -191 | [3,3] sigmatropic shift |
| CC=O.FC1=[O+][SiH2]N=C1[S-] | 243 | 1 | loss of acetaldehyde |
| C=CON1[SiH2]OC(F)=C1S | 310 | 86 | [1,3] hydrogen shift |

* * *

Reactions of FC1([SiH3])CC1.O=CCN1CO1

| product | barrier (kJ/mol) | reaction energy (kJ/mol) | kind |
|---|---|---|---|
| C=O.O=CCN([SiH3])C1(F)CC1 | 154 | -260 |  |
| OC(CN1CO1)[SiH2]C1(F)CC1 | 289 | -88 | addition |
| FC1([SiH3])CC1.O=CC[NH+]1[CH-]O1 | 343 | 225 |  |

* * *

Reactions of C[C@@H]1C[C@H](CO)SS[C@H]1C

| product | barrier (kJ/mol) | reaction energy (kJ/mol) | kind |
|---|---|---|---|
| C/C=C(\C)CC(CO)[SH]=S | 232 | 150 |  |
| C=C1C[C@@H](C)[C@H](C)SS1.O | 305 | 52 | loss of water |
| C=O.C[C@@H]1CCSS[C@H]1C | 403 | 97 | loss of formaldehyde |

* * *

Reactions of CCN(CC)CCOCBr

| product | barrier (kJ/mol) | reaction energy (kJ/mol) | kind |
|---|---|---|---|
| CCN(CCOC)C(C)Br | 243 | -20 |  |
| CC[NH+](CC)C[CH-]OCBr | 269 | 217 | [1,3] hydrogen shift |
| C=O.CCN(CC)CCBr | 296 | 49 | loss of formaldehyde |
| CCN(CC)CC.O=CBr | 348 | 10 |  |

* * *

Reactions of C=NN(CO)/C(F)=C(/C)C=N

| product | barrier (kJ/mol) | reaction energy (kJ/mol) | kind |
|---|---|---|---|
| CC1=C(F)N(CO)[N-]C[NH+]=C1 | 90 | 22 | ring closure (ring of 7) |
| C#N.CC(C=N)/C(F)=N/CO | 132 | -73 | loss of hydrogen cyanide |
| C=N/N=C(/F)C(C)C=N.C=O | 215 | 57 | loss of formaldehyde |
| C#N.C=N[NH+](CO)/C(F)=[C-]/C | 309 | 338 | loss of hydrogen cyanide |